Calculated reactions and barriers (gas phase, no zero-point energy; products apart; from a machine-learned potential, ±2 kJ/mol)

reactant: C/C=C(/C)C(=[NH:1])[OH:2]
product: C/C=C(/C)C([NH2:1])=[O:2]
bonds: broken O2–H3; formed N1–H3
barrier: 142 kJ/mol
reaction energy: -44 kJ/mol

reactant: C/C(=C/[CH3:1])C(O)=[NH:2]
product: C/C(C=[CH2:1])=C(\O)[NH2:2]
bonds: broken C1–H3; formed N2–H3
barrier: 193 kJ/mol
reaction energy: 41 kJ/mol

reactant: C/C(C(O)=[NH:2])=[CH:1]/C
product: CC1=C(O)[NH:2][CH:1]1C
bonds: formed C1–N2
barrier: 254 kJ/mol
reaction energy: 104 kJ/mol

reactant: C/[CH:1]=[C:2](/C)C(=N)[OH:3]
product: C[CH2:1][C:2]1(C)C(=N)[O:3]1
bonds: broken O3–H4; formed C1–H4, C2–O3
barrier: 286 kJ/mol
reaction energy: 92 kJ/mol

reactant: C/C=[C:1](/C)[C:2](=N)[OH:3]
product: C/C=[CH:1]/C.N=[C:2]=[O:3]
bonds: broken C1–C2, O3–H4; formed C1–H4
barrier: 318 kJ/mol
reaction energy: 23 kJ/mol